Calculated start, saddle point and product (gas phase, electronic energies; from a machine-learned potential, ±0.03 eV)

CC(O)NC(F)=C=O → CC=O.N=C(F)C=O (loss of acetaldehyde)

Start (Å)
C 1.5 1.1 -0.8
C 0.7 0.2 0.1
O 1.1 -1.1 -0.3
N -0.7 0.4 -0.1
C -1.6 -0.3 0.7
F -2.2 0.4 1.7
C -2.0 -1.5 0.5
O -2.3 -2.6 0.3
H 2.5 1.0 -0.6
H 1.2 1.0 -1.8
H 1.2 2.2 -0.5
H 0.9 0.3 1.2
H 0.8 -1.8 0.4
H -1.0 0.6 -1.0

Saddle point (Å), 1.59 eV above the start
C 1.5 1.1 -0.8
C 0.8 0.3 0.3
O 0.9 -1.0 0.2
N -0.9 0.7 0.0
C -1.6 -0.2 0.7
F -1.6 -0.1 2.0
C -1.5 -1.7 0.3
O -2.2 -2.5 -0.2
H 2.6 1.0 -0.7
H 1.2 0.7 -1.8
H 1.2 2.1 -0.8
H 0.9 0.7 1.3
H -0.2 -1.6 0.4
H -1.0 0.5 -1.0

Product (Å), -0.57 eV from the start
C 1.9 1.1 -0.7
C 1.6 0.1 0.4
O 1.1 -1.0 0.2
N -2.0 0.8 -0.3
C -1.7 -0.2 0.5
F -1.4 0.1 1.8
C -1.7 -1.7 0.2
O -2.0 -2.1 -0.8
H 2.9 1.4 -0.6
H 1.8 0.6 -1.7
H 1.3 2.0 -0.6
H 1.7 0.5 1.4
H -1.3 -2.3 1.0
H -2.2 0.3 -1.2

Bond lengths, start to saddle to product (Å; atoms in order): C2–N4 1.45, 1.85, 3.66; O3–H13 0.96, 1.27, 2.81; C7–H13 2.75, 1.35, 1.10